Easiest reactions found, calculated (electronic energies, gas phase; closed-shell steps only; ±0.6 kcal/mol)

[BH3-][N+]#C/C=C/P(C)C

| product | barrier (kcal/mol) | reaction energy (kcal/mol) |
|---|---|---|
| B/N=C\C=C\P(C)C | 25 | -21 |
| CP(C)/C=C/C1=[NH+][BH2-]1 | 50 | 10 |
| [BH3-][N+]#CCC=P(=C)C | 67 | 36 |
| [BH3-][NH+]=C=CC1CP1C | 87 | 25 |


CC1N(C)NCC1(C)C

| product | barrier (kcal/mol) | reaction energy (kcal/mol) |
|---|---|---|
| C=NC(C)C(C)(C)CN | 73 | -9 |
| CC1[NH+](C)N[CH-]C1(C)C | 75 | 72 |
| C=NN(C)C(C)C(C)C | 107 | 10 |